[4+2] cycloaddition: 10 computed examples (gas phase, no zero-point energy; relative to separate molecules; from a machine-learned potential, ±0.7 kcal/mol)

(barrier, reaction energy; kcal/mol)
C=NCCN.c1cc[nH]c1 → NCCN1C[C@H]2C=C[C@@H]1N2: 30.4, 6.8
C#N.C=NCc1ccccc1 → C=NC[C@@]12C=C[C@@H](C=C1)C=N2: 43.0, 21.3
C/N=C/O.c1ccncc1 → CN1C2C=CN(C=C2)C1O: 53.4, 32.3
C=CC(=C)C.C=NCO → CC1=CCCN(CO)C1: 27.8, -36.6
C=C/C=N/C.C=CC=C → C=CC1CCC=CN1C: 24.2, -32.7
C=C1OC12CN2.C=CC(=C)OCl → ClOC1=CCC[C@]2(C1)O[C@@]21CN1: 25.8, -56.6
C/N=C/OC(F)(F)F.C=C/C=C/OC → CO[C@H]1C=CCN(C)[C@@H]1OC(F)(F)F: 29.3, -24.2
C/N=C\c1ccco1.C=CC=C → CN1CC=CCC1c1ccco1: 23.2, -31.8
C/N=C/CCl.c1ccoc1 → CN1[C@H]2C=C[C@H](O2)[C@@H]1CCl: 25.6, -4.1
C#C/C=N\C.C1=CCC=C1 → C/N=C\C1=C[C@H]2C=C[C@@H]1C2: 19.2, -32.7